Computed reactions, easiest found (gas phase, electronic energies; products apart; machine-learned potential, ±0.7 kcal/mol)

C=C(N=O)[C@H](S)O[C@@H](C)N

| product | barrier (kcal/mol) | reaction energy (kcal/mol) | kind |
|---|---|---|---|
| C=C(C=S)N=O.CC(N)O | 38.0 | 14.4 |  |